Calculated reaction energies (electronic energies, gas phase; products apart, ions in contact; from a machine-learned potential)

Start: C=CC(O/C=C/C(F)(F)F)[Si](C)(C)C

| product | reaction energy (eV) |
|---|---|
| C[Si](C)(C)/C=C/CC(C=O)C(F)(F)F | -0.77 ± 0.04 |
| C/C=C/[Si](C)(C)C.O=C=CC(F)(F)F | +0.21 ± 0.04 |
| C=C=C[Si](C)(C)C.O=CCC(F)(F)F | +0.58 ± 0.04 |
| C/C=C/O/C=C/C(F)(F)F.C=[Si](C)C | +2.15 ± 0.04 |
| C[Si](C)(C)C1(O/C=C/C(F)(F)F)CC1 | +0.19 ± 0.04 |
| C=CC(OC=C=C(F)F)[Si](C)(C)C.F | +2.05 ± 0.04 |

Start: C#CC(C=C)O/C=C/C(=O)O

| product | reaction energy (eV) |
|---|---|
| C=CC=C=CC(C=O)C(=O)O | -0.79 ± 0.02 |
| C=C=CC=C.O=C=CC(=O)O | -0.11 ± 0.02 |
| C#CC=C=C.O=CCC(=O)O | +0.84 ± 0.02 |
| C#CC1=CCC(C(=O)O)CO1 | -1.03 ± 0.02 |

Start: C=C/C=C\OC(C=C)C(F)F

| product | reaction energy (eV) |
|---|---|
| C=CC(C=O)C/C=C/C(F)F | -0.65 ± 0.03 |
| C=CC(C=O)C/C=C\C(F)F | -0.58 ± 0.03 |

Start: C=CC(O/C=C/NC(C)=O)SC

| product | reaction energy (eV) |
|---|---|
| CS/C=C/CC(C=O)NC(C)=O | -0.88 ± 0.04 |
| C=C=CSC.CC(=O)NCC=O | +0.68 ± 0.04 |
| C=CC=S.CC(=O)NC(C)C=O | -0.11 ± 0.04 |
| C.C=CC(O/C=C/N=C=O)SC | +0.72 ± 0.04 |

Start: C=CC(N)O/C=C/C1CCC1

| product | reaction energy (eV) |
|---|---|
| C=CC=N.O=CCC1CCC1 | +0.21 ± 0.03 |
| C=CC=N.O/C=C/C1CCC1 | +0.55 ± 0.03 |
| C=C=CN.O=CCC1CCC1 | +1.00 ± 0.03 |

Start: C=CC(O/C=C/SC)C(N)=O

| product | reaction energy (eV) |
|---|---|
| CSC(C=O)C/C=C/C(N)=O | -0.86 ± 0.03 |
| C/[S+]=C/C=O.C=C/C=C(\N)[O-] | +1.66 ± 0.09 |
| C=CC(O/C=C/SC)C(=N)O | +0.51 ± 0.03 |
| C=C[C@H]1O[C@H](CSC)NC1=O | -0.61 ± 0.03 |
| CSC1CC=C(C(N)=O)OC1 | -1.18 ± 0.03 |
| C/C=C/O/C=C/SC.N=C=O | +0.63 ± 0.03 |
| C=C/C(O/C=C/SC)=C(/N)O | +0.79 ± 0.03 |

Start: C=CC(CC)O/C=C/C#CC

| product | reaction energy (eV) |
|---|---|
| CC#CC(C=O)C/C=C/CC | -0.56 ± 0.02 |
| C=C=CCC.CC#CCC=O | +0.98 ± 0.02 |

Start: C#CCC(C=C)O/C=C/SC

| product | reaction energy (eV) |
|---|---|
| C#CC/C=C\CC(C=O)SC | -0.70 ± 0.03 |

Start: C=CC(COC)O/C=C/Cl

| product | reaction energy (eV) |
|---|---|
| COC/C=C/CC(Cl)C=O | -0.86 ± 0.03 |
| C/C=C/COC.O=C=CCl | +0.45 ± 0.03 |
| C=C=CCOC.O=CCCl | +0.75 ± 0.03 |
| C=CC(=C)O/C=C/Cl.CO | +0.38 ± 0.03 |

Start: C=CCO/C=C/C

| product | reaction energy (eV) |
|---|---|
| C=CCC(C)C=O | -0.76 ± 0.01 |
| C=CC.CC=C=O | +0.23 ± 0.01 |
| C=C[CH-]/[O+]=C\CC | +1.64 ± 0.01 |
| CCC1C=CCO1 | -0.77 ± 0.01 |

Start: C=CC(O/C=C\O)c1ccncc1

| product | reaction energy (eV) |
|---|---|
| O=CC(O)C/C=C\c1ccncc1 | -0.86 ± 0.04 |
| O=CC(O)C/C=C/c1ccncc1 | -0.89 ± 0.04 |
| O=C[C@H]1CC[C@H](c2ccncc2)O1 | -1.14 ± 0.04 |

Start: C=CC(COC)O/C=C/C(C)C

| product | reaction energy (eV) |
|---|---|
| COC/C=C\CC(C=O)C(C)C | -0.69 ± 0.02 |